Easiest reactions found, calculated (gas phase, no zero-point energy; relative to separate molecules; from a machine-learned potential, ±0.6 kcal/mol)

reaction, barrier, reaction energy (kcal/mol)
BO.CC(=O)/C=C/C(C)=O>>CC(=O)C/C=C(/C)OBO  10  -50
BO.CC(=O)/C=C/C(C)=O>>CC(=O)/C=C/C(C)OBO  12  -49
BO.CC(=O)/C=C/C(C)=O>>BOC(CC(C)=O)C(C)=O  52  -11
BO.CC(=O)/C=C\C=O>>CC(=O)/C=C\COBO  14  -56
BO.CC(=O)/C=C\C=O>>CC(=O)C(BO)CC=O  16  -37
BO.CC(=O)/C=C\C=O>>CC(=O)CC(BO)C=O  18  -33
BO.CC(=O)/C=C\C=O>>C/C(=C/CC=O)OBO  19  -53
BO.CC(=O)/C=C\C=O>>C/C(O)=C/C(BO)C=O  33  -28